[R]c1ccc[nH]1 with cyanide (hydrogen transfer between molecules): calculated barriers against R (gas phase, no zero-point energy; relative to the pair in contact; products in contact; lowest routes found; from a machine-learned potential, ±0.03 eV)

R = methylthio: CSc1ccc[nH]1.[C-]#N → C#N.CSc1ccc[n-]1

barrier, reaction energy (eV)
- ethynyl  0.17  0.09
- cyano  0.08  -0.09
- fluoromethyl  0.25  0.20
- chloromethyl  0.23  0.17
- oxiranyl  0.35  0.24
- 4-methoxyphenyl  0.27  0.23
- methylthio  0.20  0.12